Computed reactions and barriers (electronic energies, gas phase; closed-shell steps only; from a machine-learned potential, ±1.3 kcal/mol)

O/C(=C/c1ccc([NH2:2])[cH:1]c1)Cc1ccc(Cl)cc1>>O/C(=C/C1=C[CH2:1]C(=[NH:2])C=C1)Cc1ccc(Cl)cc1
broken N2–H3; formed C1–H3
barrier 81.7 kcal/mol, ΔE = +27.4 kcal/mol